Calculated start, saddle point and product (gas phase, electronic energies; ±6 kJ/mol)

CO/C(CCl)=C1/[C@H](C)[C@@H]1C → C/C=C(CC)\C(=C\Cl)OC

23
reactant, positions in Å
C 0.8 1.0 2.5
O 0.8 1.8 1.3
C 0.8 1.1 0.1
C 1.2 2.0 -1.0
Cl 3.0 2.3 -0.9
C 0.4 -0.1 -0.1
C -0.2 -1.4 0.3
C -1.6 -1.5 0.8
C 0.1 -1.1 -1.2
C -1.0 -0.8 -2.2
H 1.7 1.0 3.0
H 0.5 -0.1 2.3
H -0.0 1.4 3.1
H 0.7 3.0 -0.9
H 1.0 1.6 -2.0
H 0.5 -2.1 0.7
H -2.3 -0.7 0.4
H -2.1 -2.4 0.6
H -1.6 -1.3 1.9
H 0.9 -1.6 -1.6
H -1.5 -1.7 -2.5
H -0.6 -0.3 -3.1
H -1.8 -0.2 -1.8

23
transition state, 226 kJ/mol above the reactant
C 1.0 0.8 2.4
O 0.5 1.5 1.3
C 0.5 0.9 0.1
C 1.1 1.6 -1.1
Cl 2.5 2.7 -0.7
C 0.1 -0.4 -0.2
C -0.8 -1.2 0.5
C -1.6 -0.8 1.7
C 0.4 -0.7 -1.6
C -0.8 -0.8 -2.6
H 1.8 1.4 2.8
H 1.4 -0.2 2.1
H 0.2 0.7 3.1
H 0.4 2.1 -1.8
H 1.2 0.5 -1.7
H -0.9 -2.2 0.2
H -1.6 0.3 1.8
H -2.7 -1.1 1.5
H -1.3 -1.2 2.6
H 1.2 -1.5 -1.8
H -1.3 -1.7 -2.7
H -0.4 -0.6 -3.7
H -1.5 0.0 -2.4

23
product, -59 kJ/mol relative to the reactant
C 1.3 0.6 2.3
O 0.3 1.3 1.5
C 0.3 1.0 0.2
C 0.8 1.9 -0.7
Cl 1.3 3.5 -0.2
C -0.1 -0.3 -0.3
C -0.9 -1.2 0.4
C -1.6 -0.9 1.7
C 0.4 -0.8 -1.7
C -0.6 -0.4 -2.8
H 2.3 0.9 1.9
H 1.2 -0.5 2.2
H 1.2 0.9 3.3
H 0.8 1.8 -1.8
H 1.4 -0.4 -1.9
H -1.1 -2.1 -0.0
H -1.6 0.1 2.0
H -2.6 -1.2 1.7
H -1.1 -1.5 2.5
H 0.4 -1.9 -1.6
H -1.6 -0.9 -2.6
H -0.2 -0.8 -3.7
H -0.8 0.7 -2.8

Bond lengths, start to saddle to product (Å; atoms in order): C4–H15 1.08, 1.24, 2.69; C7–C9 1.54, 2.48, 2.46; C9–H15 2.92, 1.55, 1.09